Calculated reaction energies (electronic energies, gas phase; products apart; ±0.6 kcal/mol)

COCC[SiH2]S(C)(=O)=O

| product | reaction energy (kcal/mol) | kind |
|---|---|---|
| COCC[SiH2]OS(C)=O | -23.0 | [1,2] shift of a group |
| COCC[SiH]=S(C)(=O)O | 36.6 | [1,3] hydrogen shift |
| C=C[SiH2]S(C)(=O)=O.CO | 19.6 | loss of methanol |
| C=S(=O)(O)[SiH2]CCOC | 43.7 | [1,3] hydrogen shift |